Computed reactant, transition state and product (electronic energies, gas phase; from a machine-learned potential, ±0.4 kcal/mol)

C=C(C)CC1(C)C=C1C → C=C1C[C@H]2[C@H](C)[C@@]2(C)C1

23
reactant, positions in Å
C 0.7 -1.8 -2.0
C 0.9 -1.2 -0.9
C 1.3 -1.9 0.4
C 0.9 0.3 -0.9
C -0.4 1.0 -0.3
C -0.4 2.5 -0.5
C -1.7 0.2 -0.3
C -1.1 0.4 0.9
C -1.1 0.2 2.3
H 0.7 -2.9 -2.0
H 0.4 -1.3 -2.9
H 2.2 -1.5 0.8
H 0.5 -1.6 1.2
H 1.3 -2.9 0.3
H 1.8 0.7 -0.3
H 1.0 0.7 -1.9
H 0.5 2.9 -0.0
H -0.4 2.7 -1.5
H -1.3 2.9 -0.0
H -2.5 -0.2 -0.9
H -1.3 1.2 2.8
H -0.2 -0.2 2.7
H -2.0 -0.4 2.7

23
transition state, 32.0 kcal/mol above the reactant
C -0.1 -1.5 -1.6
C 1.1 -1.1 -1.0
C 1.4 -1.7 0.3
C 1.3 0.4 -1.0
C -0.1 0.8 -0.3
C -0.3 2.3 -0.3
C -1.1 -0.2 -0.5
C -0.7 0.0 0.8
C -1.2 0.1 2.2
H -0.5 -2.5 -1.4
H -0.4 -1.0 -2.5
H 2.4 -1.5 0.7
H 0.6 -1.3 0.9
H 1.3 -2.8 0.3
H 2.1 0.7 -0.4
H 1.3 0.8 -1.9
H 0.4 2.8 0.3
H -0.2 2.7 -1.4
H -1.3 2.6 0.0
H -2.1 -0.3 -1.0
H -1.8 1.1 2.3
H -0.4 0.2 2.9
H -1.9 -0.7 2.4

23
product, -40.1 kcal/mol relative to the reactant
C -0.3 -1.4 -1.2
C 1.2 -1.2 -0.8
C 2.1 -2.1 -0.7
C 1.4 0.3 -0.5
C 0.0 0.8 -0.1
C -0.3 2.2 -0.2
C -1.0 -0.3 -0.5
C -0.6 -0.1 1.0
C -1.7 0.5 1.9
H -0.6 -2.4 -0.9
H -0.4 -1.3 -2.2
H 3.1 -1.9 -0.4
H 0.0 -0.8 1.4
H 1.9 -3.2 -0.9
H 2.2 0.5 0.2
H 1.6 0.8 -1.5
H 0.4 2.8 0.4
H -0.1 2.6 -1.3
H -1.3 2.5 0.0
H -2.0 -0.1 -0.8
H -2.4 1.1 1.4
H -1.2 1.1 2.7
H -2.2 -0.3 2.4

Bond lengths, start to saddle to product (Å; atoms in order): C3–H13 1.09, 1.15, 3.27; C1–C7 3.52, 1.93, 1.51; C8–H13 2.60, 1.85, 1.09